Reactions found by calculation (gas phase, no zero-point energy; products apart)

reactant: C1[CH:2](N=[CH2:1])[S:5][CH2:4][S:3]1
product: C1[CH:2]=N[CH2:1][S:3]1.[CH2:4]=[S:5]
bonds: broken C2-S5, S3-C4; formed C1-S3
reaction energy: 86 ± 2 kJ/mol
barrier: 187 ± 2 kJ/mol

reactant: C1SC[S:3][CH:2]1N=[CH2:1]
product: C1SC[S:3][CH2:1]N=[CH:2]1
bonds: broken C2-S3; formed C1-S3
reaction energy: 4 ± 2 kJ/mol
barrier: 224 ± 2 kJ/mol

reactant: C1S[CH2:3][S:4][CH:2]1N=[CH2:1]
product: C(S[CH:3]=[S:4])/[CH:2]=N/[CH3:1]
bonds: broken C2-S4, C3-H5; formed C1-H5
reaction energy: 23 ± 2 kJ/mol
barrier: 230 ± 2 kJ/mol

reactant: C=N[CH:1]1[CH2:2][S:3]C[S:4]1
product: C1[S:3][S:4]1.C=N[CH:1]=[CH2:2]
bonds: broken C1-S4, C2-S3; formed S3-S4
reaction energy: 139 ± 2 kJ/mol
barrier: 247 ± 9 kJ/mol

reactant: C=N[CH:1]1SC[S:3][CH2:2]1
product: C=N[C:1](SC[SH:3])=[CH2:2]
bonds: broken C1-H4, C2-S3; formed S3-H4
reaction energy: 71 ± 2 kJ/mol
barrier: 311 ± 2 kJ/mol